Computed reactant, transition state and product (gas phase, electronic energies; ±2 kJ/mol)

CC1=C2[CH-][N+]12C=O → CC#C/C=N/C=O

Reactant (Å):
C -0.60 -0.72 -1.77
C 0.18 -0.36 -0.57
C 1.03 -0.88 0.32
C 0.54 -0.93 1.62
N -0.30 0.05 0.78
C -0.01 1.45 0.98
O 0.62 1.88 1.89
H -1.08 0.15 -2.22
H -1.36 -1.46 -1.52
H 0.08 -1.15 -2.50
H 1.09 -0.51 2.45
H -0.51 2.06 0.21

Transition state (Å), 28 kJ/mol above it:
C 0.37 -0.44 -2.04
C 0.44 -0.36 -0.58
C 0.03 -1.00 0.47
C -0.75 -0.99 1.59
N -1.01 0.26 0.80
C -0.21 1.34 1.38
O -0.69 2.41 1.56
H 1.04 -1.24 -2.34
H -0.64 -0.70 -2.38
H 0.70 0.48 -2.52
H -0.32 -0.93 2.59
H 0.81 1.03 1.69

Product (Å), at -400 kJ/mol:
C 0.50 -1.50 -2.55
C 0.32 -0.82 -1.27
C 0.15 -0.25 -0.22
C 0.00 0.39 1.04
N -0.92 1.25 1.26
C -0.88 1.77 2.58
O -1.65 2.60 2.98
H 1.09 -2.40 -2.43
H -0.47 -1.77 -2.97
H 1.01 -0.84 -3.25
H 0.72 0.11 1.81
H -0.09 1.34 3.23

Bond lengths, start to saddle to product (Å; atoms in order): C2-N5 1.49, 2.09, 3.50; C3-N5 1.69, 1.66, 2.37